Lowest calculated barriers found (gas phase, no zero-point energy; reactants and products apart)

**C=C(N)N1[C@@H]2C[C@H](O)[C@H]1N2**
- C=C(N)[N-][C@@H]1C[C@H](O)C=[NH+]1: energy change 8.2 ± 0.7 kcal/mol; barrier 21.7 ± 0.7 kcal/mol  (ring opening)
- C=C(N)[N-][C@@H]1[NH+]=CC[C@@H]1O: energy change 4.2 ± 0.7 kcal/mol; barrier 29.0 ± 0.7 kcal/mol  (ring opening)
- CC(=N)N1[C@@H]2C[C@H](O)[C@H]1N2: energy change -10.6 ± 0.7 kcal/mol; barrier 58.3 ± 0.7 kcal/mol  ([1,3] hydrogen shift)

**SCCl.c1ccoc1**
- ClCSC1C=CCO1: energy change -5.3 ± 0.6 kcal/mol; barrier 34.2 ± 0.6 kcal/mol  (addition)
- ClCSC1CC=CO1: energy change -7.6 ± 0.6 kcal/mol; barrier 46.1 ± 0.6 kcal/mol  (addition)
- S[C@@H](Cl)[C@@H]1C=CCO1: energy change -5.6 ± 0.6 kcal/mol; barrier 63.2 ± 0.6 kcal/mol  (addition)

**C1=CCC=C1.CC(=O)OCN=[N+]=[N-]**
- CC(=O)OCN1N=N[C@@H]2C=CC[C@@H]21: energy change -28.4 ± 0.9 kcal/mol; barrier 19.1 ± 0.9 kcal/mol  ([3+2] cycloaddition)
- CC(=O)OCN1[C@@H]2C=CC[C@@H]21.N#N: energy change -51.6 ± 0.9 kcal/mol; barrier 33.4 ± 2.2 kcal/mol
- CC(=O)OC[C@@H]1CC=C[C@@H]1N=[N+]=[N-]: energy change -21.2 ± 0.9 kcal/mol; barrier 73.0 ± 0.9 kcal/mol

**O=CO.[N-]=[N+]=NCN**
- NCN1N=NOC1O: energy change 14.9 ± 0.6 kcal/mol; barrier 32.7 ± 0.6 kcal/mol  ([3+2] cycloaddition)
- NCN1N=NC(O)O1: energy change 27.3 ± 0.6 kcal/mol; barrier 43.8 ± 0.6 kcal/mol  ([3+2] cycloaddition)